Calculated start, saddle point and product (electronic energies, gas phase; machine-learned potential, ±2 kJ/mol)

C=C1C(=S)C1C=C=N → C=C=C1C=CC(=N)S1 ([3,3] sigmatropic shift)

Start (Å)
C 0.8 0.2 2.4
C 0.2 0.6 1.2
C 0.3 1.3 -0.0
S 1.1 2.3 -1.0
C -0.9 0.4 0.2
C -1.0 -0.9 -0.6
C -0.4 -1.0 -1.8
N -0.0 -1.1 -2.9
H 0.3 -0.5 3.0
H 1.7 0.7 2.7
H -1.8 0.9 0.4
H -1.5 -1.7 -0.2
H 0.9 -1.4 -3.0

Saddle point (Å), 57 kJ/mol above the start
C 0.8 0.5 2.6
C 0.5 0.7 1.4
C 0.3 1.2 0.1
S 1.3 1.6 -1.1
C -0.8 0.3 0.1
C -1.1 -0.8 -0.8
C -0.5 -0.8 -2.0
N -0.1 -1.0 -3.2
H 0.7 -0.5 3.0
H 1.2 1.2 3.3
H -1.6 0.4 0.9
H -1.8 -1.5 -0.6
H 0.7 -1.4 -3.4

Product (Å), -216 kJ/mol from the start
C 1.3 0.7 2.8
C 0.8 0.4 1.7
C 0.2 0.1 0.5
S 1.1 0.2 -1.0
C -1.1 -0.3 0.2
C -1.4 -0.5 -1.1
C -0.3 -0.3 -2.0
N -0.4 -0.4 -3.2
H 1.8 -0.1 3.4
H 1.2 1.7 3.2
H -1.8 -0.4 1.0
H -2.3 -0.9 -1.5
H 0.5 -0.2 -3.7

Changing bonds at start, saddle and product (Å; atoms numbered as listed): C2-C5 1.50, 1.91, 2.47; S4-C7 3.71, 3.13, 1.78